Computed reactions, easiest found (gas phase, electronic energies; products apart; closed-shell steps only; ±0.8 kcal/mol)

Reactions of CC#CC/C(=N/CC(=O)O)OC
* C.CC#CCC(=O)/N=C/C(=O)O, barrier 71.3 kcal/mol; reaction energy 2.8 kcal/mol


Reactions of CO/C(CO)=N\Cc1ccc(F)cc1
* C=O.OC/C=N/Cc1ccc(F)cc1, barrier 85.0 kcal/mol; reaction energy 19.7 kcal/mol


Reactions of C[BH2-]O/C(=[O+]\C)c1ccco1
* CBO/C(OC)=C1\CC=CO1, barrier 28.7 kcal/mol; reaction energy -4.8 kcal/mol


Reactions of CO/C(C[SiH3])=N/CN
* CN(CN)C(=O)C[SiH3], barrier 56.0 kcal/mol; reaction energy -17.2 kcal/mol
* CO.NCN=C=C[SiH3], barrier 72.8 kcal/mol; reaction energy 31.5 kcal/mol